Calculated reactions (electronic energies, gas phase; relative to separate molecules; closed-shell steps only; machine-learned potential)

C#CC(C)CS.CO/C(Cl)=C/O

| product | barrier (kcal/mol) | kind |
|---|---|---|
| C=C([C@H](C)CS)[C@@](Cl)(C=O)OC | 30.5 ± 0.8 | addition |
| CO[C@H](Cl)[C@@H](O)C=C=C(C)CS | 38.6 ± 0.8 | addition |
| C=C(O/C=C(\Cl)OC)C(C)CS | 51.7 ± 0.8 | addition |
| C#CC(C)CS.COC(Cl)C=O | 64.9 ± 0.9 | hydrogen shift, carried by another molecule |

C#CCCOCOC.O=CO

| product | barrier (kcal/mol) | kind |
|---|---|---|
| CO[C]OCC/C=C/C(O)O | 58.3 ± 0.6 |  |
| C#CC(COCOC)C(O)O | 74.0 ± 0.4 | addition |

CC(=O)N/C=C\C(C=O)c1ccco1

| product | barrier (kcal/mol) | kind |
|---|---|---|
| CC(=O)/[NH+]=C/C/C(=C\[O-])c1ccco1 | 55.5 ± 1.0 | [1,2] hydrogen shift |